Computed barriers and reaction energies (gas phase, electronic energies; reactants and products apart; ±0.7 kcal/mol)

C[Si:3](C)(C)[CH2:1]S(=O)(Cl)=[O:2].[BrH:4] → C[Si:3](C)(C)[Br:4].O=S(Cl)(=[CH2:1])[OH:2] (exchange): broken C1-Si3, Br4-H5; formed O2-H5, Si3-Br4; barrier 40.9 kcal/mol   reaction energy 23.4 kcal/mol

C[Si](C)(C)C[S:1](=O)(=O)[Cl:2].[BrH:3] → C[Si](C)(C)C[S:1](=O)(=O)[Br:3].[ClH:2] (exchange): broken S1-Cl2, Br3-H4; formed S1-Br3, Cl2-H4; barrier 47.0 kcal/mol   reaction energy -2.2 kcal/mol